Easiest reactions found, calculated (gas phase, electronic energies; products apart)

Reactions of [N-]=[N+]=NCc1ccc(Cl)cc1
→ N#N.N=Cc1ccc(Cl)cc1: barrier 167 ± 9 kJ/mol; ΔE = -231 ± 3 kJ/mol
→ C=Nc1ccc(Cl)cc1.N#N: barrier 169 ± 9 kJ/mol; ΔE = -187 ± 3 kJ/mol
→ C=C1C=CC(Cl)=CC1N=[N+]=[N-]: barrier 169 ± 3 kJ/mol; ΔE = 125 ± 3 kJ/mol
→ N=N/N=C/c1ccc(Cl)cc1: barrier 234 ± 3 kJ/mol; ΔE = 28 ± 3 kJ/mol
→ N=N/N=C\c1ccc(Cl)cc1: barrier 265 ± 3 kJ/mol; ΔE = 49 ± 3 kJ/mol